Computed reactions, easiest found (gas phase, no zero-point energy; products apart; from a machine-learned potential)

C=CC(=O)/C=C\C(O)S(C)=O

| product | barrier (kJ/mol) | reaction energy (kJ/mol) | kind |
|---|---|---|---|
| C=C/C(O)=C/C=C(/O)S(C)=O | 145 ± 3 | 19 ± 3 | [1,5] hydrogen shift |
| C=C/C([O-])=C/C=C(\O)[S+](C)O | 194 ± 3 | 80 ± 3 | [1,3] hydrogen shift |
| C=CC(=O)/C=[C-]\C(O)[S+](C)O | 289 ± 3 | 241 ± 3 |  |
| C=CC(=O)CC1O[S+]([CH2-])C1O | 307 ± 4 | 116 ± 3 |  |

---

C#CCC(O)/C=C/C(=O)P(C)C

| product | barrier (kJ/mol) | reaction energy (kJ/mol) | kind |
|---|---|---|---|
| C=C=C.CP(C)C(=O)/C=C/C=O | 188 ± 4 | 65 ± 4 |  |
| CP(C)C(=O)[C@H]1C=C=C[C@H](O)C1 | 274 ± 4 | 34 ± 4 |  |
| C=C1CC(/C=C/C(=O)P(C)C)O1 | 333 ± 4 | -37 ± 4 |  |
| C=C1CC(O)C=C1C(=O)P(C)C | 344 ± 4 | -142 ± 4 |  |

---

NC(=O)C(=O)/C=C/C(O)S

| product | barrier (kJ/mol) | reaction energy (kJ/mol) | kind |
|---|---|---|---|
| NC(=O)C(=O)/C=C/C=S.O | 178 ± 3 | 45 ± 3 | loss of water |
| NC(=O)C(=O)/C=C/C=O.S | 196 ± 3 | 47 ± 3 | loss of hydrogen sulfide |
| N=C(O)C(=O)/C=C/C(O)S | 209 ± 3 | 64 ± 3 | [1,3] hydrogen shift |
| NC(=O)C(=O)C[C@H]1S[C@H]1O | 219 ± 3 | -9 ± 3 |  |
| NC(=O)/C(O)=C/[C@H]1O[C@H]1S | 222 ± 3 | 65 ± 3 |  |

---

CS[C@H](O)/C=C/C(=O)[C@@H]1CO1

| product | barrier (kJ/mol) | reaction energy (kJ/mol) | kind |
|---|---|---|---|
| C=S.O=C(C/C=C\O)C1CO1 | 186 ± 3 | 100 ± 3 |  |
| CS.O=C/C=C/C(=O)C1CO1 | 201 ± 3 | 59 ± 3 | loss of methanethiol |
| CSC(O)/C=C/C(=O)CC=O | 247 ± 9 | -93 ± 3 |  |